Calculated start, saddle point and product (electronic energies, gas phase; ±3 kJ/mol)

C=N[C@@]1(CC)CC[C@@H]1O → C=NC(CC)CCC=O

Start (Å)
C 0.070 0.895 -2.431
N -0.535 0.074 -1.675
C 0.019 -0.149 -0.353
C -0.817 0.622 0.666
C -2.301 0.283 0.623
C 0.200 -1.634 0.037
C 1.510 -1.251 0.763
C 1.545 0.018 -0.104
O 2.071 1.222 0.395
H 0.981 1.424 -2.143
H -0.336 1.087 -3.418
H -0.429 0.417 1.668
H -0.678 1.691 0.479
H -2.730 0.540 -0.342
H -2.466 -0.782 0.785
H -2.839 0.826 1.399
H -0.591 -2.093 0.625
H 0.389 -2.238 -0.848
H 2.355 -1.929 0.685
H 1.339 -1.011 1.811
H 2.087 -0.183 -1.028
H 1.616 1.431 1.214

Saddle point (Å), 321 kJ/mol above the start
C 0.026 1.082 -2.327
N -0.570 0.224 -1.606
C -0.044 -0.055 -0.305
C -0.831 0.667 0.785
C -2.311 0.295 0.790
C 0.208 -1.537 -0.019
C 1.558 -1.350 0.685
C 1.888 -0.076 -0.066
O 2.366 1.041 0.516
H 0.935 1.603 -2.014
H -0.378 1.312 -3.307
H -0.376 0.432 1.748
H -0.728 1.747 0.646
H -2.780 0.567 -0.152
H -2.449 -0.775 0.936
H -2.825 0.813 1.597
H -0.571 -2.023 0.565
H 0.322 -2.072 -0.960
H 2.288 -2.146 0.561
H 1.443 -1.124 1.743
H 2.175 -0.263 -1.110
H 1.113 0.897 0.099

Product (Å), -41 kJ/mol from the start
C -0.908 1.207 -2.553
N -1.168 0.475 -1.552
C -0.146 0.384 -0.517
C -0.744 0.847 0.814
C -1.837 -0.064 1.359
C 0.357 -1.058 -0.495
C 1.407 -1.317 0.586
C 2.624 -0.463 0.375
O 3.086 0.292 1.196
H 0.031 1.761 -2.658
H -1.642 1.299 -3.347
H 0.064 0.949 1.541
H -1.146 1.849 0.657
H -2.599 -0.243 0.604
H -1.438 -1.028 1.673
H -2.312 0.391 2.225
H -0.490 -1.730 -0.357
H 0.779 -1.288 -1.477
H 1.724 -2.361 0.525
H 1.022 -1.136 1.587
H 3.094 -0.556 -0.623
H 0.697 1.049 -0.757

Changing bonds at start, saddle and product (Å; atoms numbered as listed): C3–C8 1.56, 1.95, 3.03; O9–H22 0.96, 1.33, 3.18; C3–H22 2.74, 1.55, 1.10


C=[OH+].FC(F)[SiH2]Cl → FC(F)[SiH2][OH+]CCl

Start (Å)
Si 0.190 -0.005 1.966
Cl 1.283 -1.075 0.548
C -0.908 1.118 0.880
F -0.102 1.877 0.065
F -1.649 0.324 0.041
H -0.625 -0.961 2.712
H 1.137 0.778 2.757
H -1.590 1.792 1.395
C 0.506 -0.477 -1.929
O -0.457 -1.228 -2.219
H 1.526 -0.762 -2.160
H 0.246 0.501 -1.545
H -0.193 -2.088 -2.591

Saddle point (Å), 78 kJ/mol above the start
Si -0.258 -0.359 1.204
Cl 2.011 -0.094 0.232
C -1.208 1.188 0.607
F -0.403 1.885 -0.251
F -2.304 0.791 -0.076
H -0.984 -1.624 1.289
H 0.469 -0.109 2.451
H -1.514 1.863 1.406
C 1.165 -0.425 -1.312
O -0.100 -0.860 -0.852
H 1.703 -1.191 -1.857
H 1.064 0.514 -1.840
H -0.279 -1.783 -1.081

Product (Å), 2 kJ/mol from the start
Si -0.488 -0.441 1.188
Cl 2.553 0.106 -0.151
C -1.244 1.168 0.515
F -0.227 1.984 0.118
F -1.924 0.791 -0.613
H -1.477 -1.488 1.433
H 0.609 -0.304 2.135
H -1.920 1.734 1.154
C 1.257 -0.389 -1.171
O 0.237 -1.083 -0.316
H 1.581 -1.138 -1.883
H 0.768 0.466 -1.623
H -0.362 -1.612 -0.866

Bond lengths, start to saddle to product (Å; atoms in order): Si1–Cl2 2.09, 2.48, 3.37; Si1–O10 4.41, 2.12, 1.79; Cl2–C9 2.66, 1.79, 1.72


C=C(NC)C1=NC(F)C1 → C=C(/N=C/F)C(=C)NC (ring opening)

Start (Å)
C -1.790 -0.547 -0.762
C -0.575 -0.386 -0.212
N 0.255 -1.406 0.234
C -0.291 -2.741 0.332
C 0.025 0.945 -0.106
N -0.538 2.104 -0.251
C 0.780 2.753 -0.131
F 0.839 3.660 0.887
C 1.441 1.392 0.161
H -2.303 0.318 -1.150
H -2.263 -1.514 -0.838
H 0.843 -1.141 1.007
H -1.193 -2.786 0.951
H 0.462 -3.401 0.751
H -0.546 -3.101 -0.664
H 1.080 3.251 -1.050
H 2.216 1.044 -0.518
H 1.767 1.301 1.195

Saddle point (Å), 117 kJ/mol above the start
C -1.665 -0.413 -0.768
C -0.474 -0.367 -0.144
N 0.309 -1.469 0.175
C -0.267 -2.785 0.021
C 0.130 0.924 0.199
N -0.553 2.074 0.241
C 0.472 2.882 -0.089
F 0.541 4.082 0.487
C 1.498 1.191 0.463
H -2.138 0.513 -1.052
H -2.161 -1.343 -0.999
H 0.840 -1.344 1.022
H -1.207 -2.902 0.572
H 0.445 -3.526 0.373
H -0.467 -2.975 -1.032
H 0.891 2.901 -1.084
H 2.300 0.564 0.084
H 1.717 1.737 1.369

Product (Å), -26 kJ/mol from the start
C -1.499 -0.207 -0.647
C -0.296 -0.330 -0.061
N 0.363 -1.541 0.126
C -0.370 -2.760 -0.135
C 0.464 0.863 0.370
N -0.303 2.037 0.547
C 0.021 3.018 -0.156
F -0.610 4.179 -0.008
C 1.778 0.848 0.639
H -1.921 0.772 -0.803
H -2.065 -1.063 -0.977
H 0.880 -1.564 0.990
H -1.321 -2.807 0.406
H 0.245 -3.606 0.157
H -0.581 -2.844 -1.200
H 0.791 3.064 -0.920
H 2.362 -0.048 0.504
H 2.272 1.735 1.006

Bond lengths, start to saddle to product (Å; atoms in order): C7–C9 1.54, 2.05, 2.90